Lowest calculated barriers found (electronic energies, gas phase; relative to separate molecules; ±0.9 kcal/mol)

{"reactant": "N#CC=C1CC1.O=N[C@H]1[C@H]2CP12", "reactions_kcal_mol": [{"product": "N#C[C@H](C1=CC1)N(O)[C@H]1[C@H]2CP21", "barrier": 46.5, "reaction_energy": 1.6, "type": "addition"}]}